Calculated reaction path (gas phase, electronic energies; from a machine-learned potential, ±0.5 kcal/mol)

C=C(Br)C1=CN1C → C/N=C\C1=C(Br)C1

Reactant (Å):
C 1.9 -0.2 -1.1
C 1.1 -1.1 -0.5
Br 1.6 -2.8 -0.2
C -0.3 -0.8 -0.1
C -1.5 -1.0 0.3
N -1.2 0.4 -0.3
C -1.0 1.4 0.8
H 1.5 0.8 -1.3
H 2.9 -0.4 -1.4
H -2.3 -1.5 0.7
H -1.9 1.9 1.0
H -0.3 2.2 0.3
H -0.5 1.0 1.7

Transition state (Å), 19.6 kcal/mol above it:
C 1.5 -0.0 -1.4
C 0.9 -1.0 -0.6
Br 1.9 -2.3 0.4
C -0.5 -1.1 -0.4
C -1.7 -0.7 0.0
N -1.5 0.6 0.1
C -0.6 1.2 1.1
H 0.9 0.7 -1.9
H 2.6 -0.0 -1.4
H -2.6 -1.3 0.1
H -1.1 2.0 1.6
H 0.3 1.5 0.6
H -0.3 0.4 1.8

Product (Å), at -19.0 kcal/mol:
C 1.6 -0.6 -0.2
C 1.0 -1.9 0.2
Br 1.3 -3.6 0.5
C 0.1 -0.9 0.1
C -1.3 -0.4 0.3
N -1.7 0.7 0.2
C -0.9 1.8 -0.2
H 1.8 -0.4 -1.3
H 2.2 -0.0 0.5
H -1.9 -1.2 0.7
H -0.9 2.6 0.6
H -1.3 2.3 -1.1
H 0.1 1.6 -0.4

Bond lengths, start to saddle to product (Å; atoms in order): C4–N6 1.50, 2.06, 2.46; C1–C4 2.42, 2.46, 1.53